Loss of acetone, calculated reaction energy and barrier (gas phase, electronic energies; products apart; closed-shell steps only; ±0.5 kcal/mol)

(reaction energy, barrier; kcal/mol)
CC(C)(O)SCN>>CC(C)=O.NCS  +11.9  48.7
CC(C)(O)C(=C=N)ON>>CC(C)=O.NC#CON  +31.4  47.4
C=C(C)OC1(C)C=C1C(C)C>>C=C1C=C1C(C)C.CC(C)=O  +12.5  46.7
C=C(C)OC(=O)CC>>CC(C)=O.CC=C=O  +24.2  63.9